Calculated start, saddle point and product (gas phase, electronic energies; from a machine-learned potential, ±1.4 kcal/mol)

C=NN(CCCC)OSN → C=NN([O-])CCCC.[NH2+]=S (dissociation)

23
reactant, positions in Å
C -2.60 -0.61 -1.19
N -1.55 -1.31 -1.00
N -0.42 -0.66 -0.56
C -0.57 0.04 0.73
C 0.66 0.87 1.04
C 0.86 2.02 0.07
C 2.10 2.84 0.40
O 0.62 -1.65 -0.40
S 0.22 -3.00 0.50
N -0.36 -4.11 -0.57
H -2.65 0.46 -1.01
H -3.47 -1.12 -1.58
H -1.44 0.68 0.64
H -0.78 -0.70 1.51
H 1.54 0.23 1.05
H 0.54 1.26 2.06
H 0.93 1.62 -0.94
H -0.02 2.67 0.09
H 2.21 3.68 -0.29
H 2.04 3.24 1.41
H 3.00 2.23 0.33
H 0.33 -4.46 -1.23
H -1.21 -3.83 -1.03

23
transition state, 30 kcal/mol above the reactant
C -2.86 -0.27 -0.47
N -1.78 -0.95 -0.61
N -0.75 -0.79 0.24
C -0.65 0.20 1.32
C 0.60 1.04 1.13
C 0.62 1.78 -0.20
C 1.91 2.55 -0.42
O 0.24 -1.55 0.08
S 0.18 -4.43 0.28
N 0.59 -4.09 -1.27
H -3.05 0.45 0.32
H -3.63 -0.45 -1.20
H -1.53 0.84 1.31
H -0.63 -0.34 2.26
H 1.47 0.38 1.19
H 0.67 1.75 1.95
H 0.49 1.06 -1.01
H -0.24 2.46 -0.25
H 1.91 3.06 -1.38
H 2.06 3.30 0.36
H 2.76 1.87 -0.40
H 1.57 -4.08 -1.49
H 0.05 -3.37 -1.72

23
product, 22 kcal/mol relative to the reactant
C -2.84 -1.22 -0.35
N -1.75 -1.33 -1.03
N -0.65 -0.68 -0.57
C -0.70 0.24 0.58
C 0.59 1.02 0.73
C 0.83 2.02 -0.40
C 2.11 2.81 -0.18
O 0.45 -0.98 -1.10
S -0.35 -3.45 1.43
N 0.27 -3.69 -0.06
H -2.95 -0.67 0.57
H -3.69 -1.75 -0.76
H -1.54 0.91 0.42
H -0.90 -0.37 1.46
H 1.43 0.32 0.80
H 0.53 1.55 1.68
H 0.89 1.49 -1.35
H -0.02 2.70 -0.46
H 2.28 3.52 -0.98
H 2.07 3.37 0.76
H 2.98 2.15 -0.13
H 0.53 -4.62 -0.36
H 0.41 -2.92 -0.70

Changing bonds at start, saddle and product (Å; atoms numbered as listed): O8–S9 1.67, 2.89, 3.63


C[C@H]1C=C[C@](Br)([SiH2]F)C1 → C[C@H]1C=C[C@@H]([Si@H](F)Br)C1

19
reactant, positions in Å
C 0.09 1.18 -2.17
C -0.68 0.87 -0.89
C -1.24 -0.53 -0.91
C -0.60 -1.35 -0.08
C 0.47 -0.64 0.69
Br 2.24 -1.23 -0.02
Si 0.54 -1.05 2.51
F 1.69 -0.19 3.19
C 0.20 0.85 0.37
H 0.93 0.49 -2.29
H 0.49 2.20 -2.13
H -0.55 1.10 -3.05
H -1.48 1.60 -0.77
H -2.03 -0.83 -1.59
H -0.77 -2.42 0.02
H -0.74 -0.64 3.13
H 0.81 -2.48 2.72
H -0.36 1.28 1.21
H 1.13 1.41 0.27

19
transition state, 34 kcal/mol above the reactant
C -0.07 1.25 -2.15
C -0.84 0.91 -0.87
C -1.38 -0.48 -0.91
C -0.84 -1.29 0.03
C 0.12 -0.55 0.80
Br 2.88 -1.40 0.54
Si 1.11 -1.20 2.20
F 1.97 -0.22 3.11
C 0.07 0.87 0.37
H 0.77 0.57 -2.27
H 0.31 2.27 -2.09
H -0.71 1.17 -3.02
H -1.67 1.62 -0.75
H -2.08 -0.81 -1.66
H -1.03 -2.34 0.16
H -0.27 -0.81 2.87
H 1.09 -2.63 2.50
H -0.33 1.47 1.20
H 1.08 1.24 0.18

19
product, -35 kcal/mol relative to the reactant
C -0.02 1.32 -2.01
C -0.80 0.83 -0.80
C -1.21 -0.61 -0.90
C -0.89 -1.32 0.18
C -0.19 -0.48 1.23
Br 2.85 -1.46 0.29
Si 1.34 -1.28 1.88
F 1.96 -0.38 3.03
C 0.03 0.87 0.50
H 0.87 0.71 -2.16
H 0.29 2.35 -1.88
H -0.63 1.27 -2.92
H -1.70 1.45 -0.69
H -1.73 -1.01 -1.76
H -1.11 -2.37 0.33
H -0.85 -0.36 2.10
H 1.11 -2.62 2.43
H -0.24 1.71 1.14
H 1.08 1.00 0.24

Changing bonds at start, saddle and product (Å; atoms numbered as listed): C5–Br6 2.00, 2.89, 3.33; Si7–H16 1.47, 1.59, 2.39; C5–H16 2.72, 2.12, 1.10; Br6–Si7 3.06, 2.43, 2.20